Lowest calculated barriers found (gas phase, no zero-point energy; products apart; closed-shell steps only; machine-learned potential)

CC(=O)O[C@@H]1[C@@H]2[C@@H](CC#N)[C@H]12

| product | barrier (kJ/mol) | reaction energy (kJ/mol) | kind |
|---|---|---|---|
| CC(=O)O/C=C\C=C\CC#N | 225 ± 3 | -115 ± 3 |  |
| CC(=O)[C@H]1[C@@H](C=O)[C@@H]1CC#N | 240 ± 3 | -81 ± 3 |  |
| CC(=O)OC1C=C(CC#N)C1 | 278 ± 3 | -74 ± 3 |  |
| C=C(O)O[C@@H]1[C@@H]2[C@@H](CC#N)[C@H]12 | 312 ± 3 | 115 ± 3 | [1,3] hydrogen shift |
| CC(=O)O[C@H]1C[C@H]1/C=C/C#N | 355 ± 3 | -73 ± 3 |  |
| CC(=O)O[C@H]1[C@H]2[C@@H]3C[C]N[C@]231 | 391 ± 3 | 195 ± 3 |  |

CS[C@@H]1[C@@H]2[C@H](O)[C@H]12

| product | barrier (kJ/mol) | reaction energy (kJ/mol) | kind |
|---|---|---|---|
| CS[C@H]1C[C@H]1C=O | 168 ± 2 | -114 ± 2 |  |
| CSC1C/C1=C/O | 264 ± 2 | -33 ± 2 |  |

C=C[C@@H]1[C@H]2[C@H](C(=O)OC)[C@@H]12

| product | barrier (kJ/mol) | reaction energy (kJ/mol) | kind |
|---|---|---|---|
| C/C=C\C1=CC1C(=O)OC | 253 ± 2 | -9 ± 2 |  |
| C=C[C@H]1[C@@H]2/C(=C(/O)OC)[C@H]12 | 341 ± 2 | 162 ± 2 | [1,3] hydrogen shift |

FC(F)(F)[C@H]1[C@H]2[C@H](Oc3ccccc3)[C@H]21

| product | barrier (kJ/mol) | reaction energy (kJ/mol) | kind |
|---|---|---|---|
| C=C(/C=C/Oc1ccccc1)C(F)(F)F | 250 ± 4 | -111 ± 4 |  |
| FC(F)(F)C1C=C(Oc2ccccc2)C1 | 262 ± 4 | -98 ± 4 |  |
| F.FC(F)=C1[C@H]2[C@H](Oc3ccccc3)[C@@H]12 | 342 ± 4 | 171 ± 5 | loss of hydrogen fluoride |